Lowest calculated barriers found (gas phase, electronic energies; reactants and products apart; machine-learned potential)

reaction, reaction energy, barrier (kcal/mol)
C=CC(O)N=S.OC(F)N1CC1 >> C=C[C@@H](O)N(S)O[C@@H](F)N1CC1  8.0 ± 2.2  48.6 ± 2.2
C=CC(O)N=S.OC(F)N1CC1 >> C[C@@H](O[C@@H](F)N1CC1)[C@@H](O)N=S  -17.6 ± 2.2  53.2 ± 2.2
C=CC(O)N=S.OC(F)N1CC1 >> O[C@@H](CCO[C@H](F)N1CC1)N=S  -16.0 ± 2.2  58.6 ± 2.2
CC(C)(Br)C(O)C=N >> CC(C)(O)C(Br)C=N  1.8 ± 0.6  47.0 ± 0.6
CC(C)(Br)C(O)C=N >> CC(C)(Br)[C@@H]1O[C@H]1N  14.0 ± 0.6  49.3 ± 0.6
CC(C)(Br)C(O)C=N >> Br.CC(C)=C(O)C=N  14.3 ± 0.6  51.6 ± 0.6
CC(C)(Br)C(O)C=N >> Br.CC(C)(C=N)C=O  16.6 ± 0.6  55.1 ± 0.6
CC(C)(Br)C(O)C=N >> C=C(C)Br.N/C=C/O  35.8 ± 0.6  62.7 ± 0.6
CC(C)(Br)C(O)C=N >> C[C@@H](CBr)[C@@H](O)C=N  4.7 ± 0.6  64.3 ± 0.6
CC(C)(Br)C(O)C=N >> CC(C)(Br)/C(O)=C\N  7.0 ± 0.6  74.0 ± 0.6
CC(C)(Br)C(O)C=N >> CC(C)Br.N=CC=O  20.7 ± 0.6  96.4 ± 0.6